Lowest calculated barriers found (gas phase, electronic energies; from a machine-learned potential, ±1.8 kJ/mol)

{
  "reactant": "CC(C)(O)C(C)([OH2+])C1CCC1",
  "reactions_kj_mol": [
    {
      "product": "CC(C)([OH2+])C(C)(O)C1CCC1",
      "barrier": 10,
      "reaction_energy": 3,
      "type": "[1,4] hydrogen shift"
    }
  ]
}